Loss of hydrogen sulfide, calculated (electronic energies, gas phase; closed-shell steps only; machine-learned potential)

barrier in kcal/mol
- CC#CCN(S)/C(N)=C\C → C=C/C(N)=N/CC#CC.S: 39 ± 2
- C#CC(C)C(S)S → C#CC(C)C=S.S: 45 ± 1
- CC(F)(S)NO → C/C(F)=N\O.S: 53 ± 1
- C[C@@]1(O)SCC[C@@]1(N)[C@H](O)S → C[C@@]1(O)SCC[C@@]1(N)C=O.S: 50 ± 1
- CNC(C)/C(C)=C(/N)S → CNC(C)C(C)=C=N.S: 59 ± 1
- CCC(C)(C)C(C)(C)S → C=C(C)C(C)(C)CC.S: 62 ± 1
- NC(CCCS)OCP → C=CCC(N)OCP.S: 71 ± 1
- C#CC(C)C(S)S → C#C/C(C)=C/S.S: 65 ± 1
- C[C@@]12CC=CN(S)[C@]1(C)CO2 → C[C@@]12CO[C@]1(C)C=CC=N2.S: 51 ± 2
- CC=C=C(S)C(C)S → CC#C/C(S)=C/C.S: 56 ± 1
- C[C@@H](SS)[C@@](S)(Br)CF → CC(=S)C(S)(Br)CF.S: 70 ± 1
- CC(O)(CN)N/N=C\S → CC1(CN)NN=CO1.S: 63 ± 1